Computed reactions, easiest found (gas phase, no zero-point energy; products apart; closed-shell steps only; ±1 kcal/mol)

Start: C=CCC(CO)Cc1ccc(F)cc1

| product | barrier (kcal/mol) | reaction energy (kcal/mol) | kind |
|---|---|---|---|
| C=CCCCc1ccc(F)cc1.C=O | 93.6 | +19.3 | loss of formaldehyde |